Calculated reactions, lowest barriers found (electronic energies, gas phase; relative to separate molecules; products apart, ions in contact; closed-shell steps only; machine-learned potential, ±2 kJ/mol)

**C=CC(Cl)CN.O=C1N=CCN1**

| product | barrier (kJ/mol) | reaction energy (kJ/mol) |
|---|---|---|
| NCC(Cl)CCOC1=NCC=N1 | 178 | -33 |
| NC[C@H](Cl)[C@@H]1COC2=N[C@H]1CN2 | 256 | 202 |


**COC(N)CCCl**

| product | barrier (kJ/mol) | reaction energy (kJ/mol) |
|---|---|---|
| CO.N=CCCCl | 255 | 76 |
| CO.N/C=C\CCl | 256 | 78 |
| C=CC(N)OC.Cl | 260 | 89 |
| C=CC([NH3+])OC.[Cl-] | 296 | 240 |
| CO/C=C/CCl.N | 297 | 79 |
| C=O.N=CCCCl.[H][H] | 315 | 198 |
| CCC(N)OCCl | 332 | -12 |
| CN.O=CCCCl | 335 | 53 |